Addition, calculated barrier and reaction energy (electronic energies, gas phase; relative to separate molecules; closed-shell steps only; from a machine-learned potential, ±0.7 kcal/mol)

(barrier, reaction energy; kcal/mol)
CC(=O)CCS.CN>>CNC(C)(O)CCS  27  -8
C[Si]1(O)CC1=O.N[C@H]1[C@@H]2C(=O)[C@H]12>>C[Si@]1(O)C[C@@]1(O)OC1=C2[C@H]1[C@H]2N  28  12
B.SCc1ccncc1>>BC1C=NCC=C1CS  29  -2
C[Si](C)(C)CS.c1ccoc1>>C[Si](C)(C)CSC1C=CCO1  38  -5
C=C/C=C/OC.SCS>>COC/C=C\CSCS  40  -13
C=[N+](C)[O-].CS>>CN(O)CCS  43  -22
C/C(O)=C/P.C=C1CCPC1>>C=C(O)[C@H](P)[C@@]1(C)CCPC1  43  -16
FC(F)(F)OCS.Nc1ccccc1>>NC1=CC=CC(SCOC(F)(F)F)C1  50  8
C=CCS.CN>>CNC(C)CS  51  -21
C=CN(C)C.CP(C)CS>>CN(C)CCSCP(C)C  52  -16
C=CO.SCBr>>OCCSCBr  52  -22
CBC.Fc1ccc(CS)cc1>>CBC[C@@]1(F)C=C[C@H](CS)C=C1  62  11
C=CN(C)C.FC(F)(F)CS>>CN(C)CCSCC(F)(F)F  63  -18
N#CSSCO.S=C1CC=N1>>N#CSSCOSC1=NCC1  74  -5
C=CO.SCC1CC1>>C[C@H](O)[C@@H](S)C1CC1  81  -25